[1,5] hydrogen shift: 15 computed examples (gas phase, electronic energies; closed-shell steps only)

(reaction energy; kcal/mol)
N#CSC1=CC1>>N=[C-][S+]=C1C=C1  52.9 ± 0.5
CS(=O)/C=C(/[O-])O>>C[S+](O)C=C([O-])[O-]  21.0 ± 0.5
C/C=C/C(F)=C=CCC>>CCC#C/C(F)=C\CC  -1.0 ± 0.6
FCCC=C=C=CP>>FC/C=C\C#CCP  -8.7 ± 0.6
CC(=O)[C@@H]1CCC[C@@H]1O[N+](=O)[O-]>>C/C([O-])=C1/CCCC1O[N+](=O)O  52.3 ± 2.2
C#CC(=C/C)/C(C)=C\Cl>>C#C/C(C=C)=C(\C)CCl  -0.9 ± 0.6
C/C=C/C(CC)=N\N>>CC/C=C(/CC)N=N  6.2 ± 0.6
O=C=NC1=CC1>>O=CN=C1C=C1  9.7 ± 0.4
CCSN(C)C1CC=C1C=S>>C=[N+](SCC)C1CC/C1=C\[S-]  32.2 ± 0.8
FC/C(F)=C1/C=CC1>>FCC(F)C1=CC=C1  35.8 ± 0.6
C=C(C)/C(=C/NC)C(C)=N>>C=C(C)C(/C=N/C)=C(\C)N  -1.9 ± 0.7
FCCC=C=C=CP>>FC/C=C/C#CCP  -8.4 ± 0.6
O=N/C(F)=N\CC(=O)F>>O=C(F)/C=N\C(F)=N/O  -11.4 ± 2.1
O=N/C(F)=N\CC(=O)F>>O=C(F)/C=N/C(F)=N\O  -13.7 ± 2.1
CC#C/C=C(/C)NC>>CC=C=C/C(C)=N/C  1.4 ± 0.6